Lowest calculated barriers found (electronic energies, gas phase; relative to separate molecules; products apart, ions in contact; closed-shell steps only)

product, barrier, reaction energy (kJ/mol)

C#C[C@@](C)(N)[C@H](C)CN
C/C=C\N.C=C=C(C)N	246 ± 3	64 ± 3
C=C=C(C)N.C=CCN	250 ± 3	91 ± 3
C#C.CC(=N)C(C)CN	277 ± 3	69 ± 3  (loss of acetylene)
C#CC(C)(N)C(=C)C.N	299 ± 3	54 ± 3  (loss of ammonia)
C=C1N[C@@]1(C)[C@H](C)CN	375 ± 3	14 ± 3

* * *

C=CC(CO)O/C=C/CO
O=CC(CO)C/C=C\CO	121 ± 2	-68 ± 2  ([3,3] sigmatropic shift)

* * *

CN[C@@](C)(O)C(=N)[C@@H](N)[SiH3]
CC(=O)C(=N)C(N)[SiH3].CN	161 ± 3	38 ± 3  (loss of methylamine)
C/N=C(/C)C(=N)C(N)[SiH3].O	220 ± 3	55 ± 3  (loss of water)

* * *

CNSC1=C(C)SCS1
C=N.CC1SCSC1=S	169 ± 3	34 ± 3
C=C1SCSC1=S.CN	201 ± 3	39 ± 3  (loss of methylamine)

* * *

CC[C@@H]1CC[C@H](C#N)N1C=O
C=O.CCC1=NC(C#N)CC1	330 ± 3	138 ± 3  (loss of formaldehyde)
CCC(CCC=C=N)N=C=O	342 ± 3	111 ± 3
N#C[C@H]1CC[C@H]2CC[C@H](O)N21	370 ± 3	29 ± 3
C[C@@H]1C(=N)[C@H]2CC[C@@H]1N2C=O	414 ± 3	25 ± 3
CC/C=C\CC(C#N)/N=C/O	419 ± 3	103 ± 3

* * *

C/C(CN)=N/N.C=C1PC1=N
C/C(CN)=N/NCC1PC1=N	164 ± 3	-101 ± 3  (addition)

* * *

CC(=O)/N=C(/C)C(O)P
CC1=N[C@@](C)(O)O[C@@H]1P	138 ± 3	-25 ± 3
CC1=N[C@@H](C)[C@@H](O)PO1	188 ± 3	-57 ± 3

* * *

C=C(C=O)[C@@H](C=N)[C@@H](C)S
C=C(C=O)/C=C/NSCC	322 ± 3	24 ± 3
C.C=C(C=O)C(C=N)C=S	386 ± 9	82 ± 3  (loss of methane)

* * *

CC(=S)P(F)F.ON1CC=C1Cl
C=C(SC1(Cl)CCN1O)P(F)F	95 ± 4	-113 ± 4  (addition)

* * *

C=CC(N)O/C=C/O
N/C=C/CC(O)C=O	109 ± 2	-87 ± 2  ([3,3] sigmatropic shift)
C=CC=N.O=CCO	147 ± 2	7 ± 2
C=CC=[NH2+].[O-]/C=C/O	190 ± 9	165 ± 9  (dissociation)
C=C=CN.O=CCO	213 ± 2	84 ± 2
C#COC(N)C=C.O	329 ± 2	124 ± 2  (loss of water)

* * *

C=CC(O/C=C\O)c1ccccc1
O=CC(O)C/C=C/c1ccccc1	123 ± 2	-84 ± 2  ([3,3] sigmatropic shift)
C=C=Cc1ccccc1.O=CCO	238 ± 2	69 ± 2
C=C[C@@H]1O[C@@H](C=O)[C@H]2C=CC=C[C@@H]21	263 ± 3	62 ± 2

* * *

CC/C=C(\C)C(=O)C#N
C/C(=C(/O)C#N)C1CC1	241 ± 3	65 ± 3
C/C=C/C(C)=C=O.[C-]#[NH+]	290 ± 3	180 ± 3
CC/C=C1\C[NH+]=C=C1[O-]	369 ± 3	161 ± 3